Computed activation energies (gas phase, electronic energies; relative to separate molecules; machine-learned potential, ±0.8 kcal/mol)

# C=CC(=O)C(Cl)=C=O
1. O=C1[C@H]2C[C@]1(Cl)C2=O; activation energy 43.3 kcal/mol
2. O=C1C=CC(=O)C1Cl; activation energy 61.5 kcal/mol
3. O=C=CCOC#CCl; activation energy 64.7 kcal/mol  ([3,3] sigmatropic shift)
4. C=C=C(O)C(Cl)=C=O; activation energy 70.5 kcal/mol  ([1,3] hydrogen shift)

---

# C=C(Cl)[C@@H](C)O[C@H](N)N(C)O
1. C/C=C(/C)Cl.CN(O)C(N)=O; activation energy 48.6 kcal/mol
2. C/C=C(\C)Cl.CN(O)C(N)=O; activation energy 52.7 kcal/mol
3. C=N[C@@H](N)O[C@H](C)C(=C)Cl.O; activation energy 64.2 kcal/mol  (loss of water)
4. C=CC(=C)Cl.CN(O)C(N)O; activation energy 70.0 kcal/mol
5. C=C(Cl)C(C)O/C(N)=N/C.O; activation energy 70.3 kcal/mol  (loss of water)

---

# F[C@@H]1NS[C@H]1F.NC=C=NON1NO1
1. N[C@H](/C=N/ON1NO1)N1S[C@@H](F)[C@@H]1F; activation energy 35.8 kcal/mol  (addition)